[1,2] shift of a group, calculated (gas phase, electronic energies; closed-shell steps only)

barrier, reaction energy in kcal/mol
CC[BH-]1C=C(C=O)C=[O+]1 | CCC1BOC=C1C=O | 10.4 ± 0.6 | -19.6 ± 0.6
C/C=N\[C]C1=CC1CN | C/C=N\C1=C=CC1CN | 25.5 ± 2.1 | 15.3 ± 2.1
ClC1=NC(Br)=C=NC1 | ClC1=N[C]C(Br)=NC1 | 36.0 ± 0.6 | 0.8 ± 0.6
O=C=C(Cl)/C=N/CP(O)NO | N=P(O)(O)C/N=C/C(Cl)=C=O | 47.4 ± 2.1 | -63.1 ± 0.8
C=NCC(C)CN(P)OC | C=NCC(C)CN=[PH2]OC | 49.9 ± 2.1 | -41.3 ± 0.7
O=[N+]([O-])C1COOO1 | O=NOC1COOO1 | 54.2 ± 0.6 | -4.7 ± 0.6
C=C(Br)COC(OS)C(C)C | C=C(Br)COC([SH]=O)C(C)C | 55.5 ± 2.1 | 10.0 ± 0.8
C[C@@H]1P[C@@H](F)[C@H](C)N(O)[C@@H]1N | CC1C=[PH](F)C(C)C(N)N1O | 57.6 ± 0.9 | -3.0 ± 0.8